Loss of acetylene: 7 computed examples (electronic energies, gas phase; products apart, ions in contact; closed-shell steps only; from a machine-learned potential, ±0.6 kcal/mol)

reaction energy, barrier in kcal/mol
- C=CSC#CCC → C#C.CCC=C=S: +25.8, 55.2
- C#CC(N)CC(=C)CO → C#C.C=C1COC(N)C1: +11.4, 66.4
- C#CC(=O)CC(=[NH2+])O → C#C.[NH2+]=C(O)C=C=O: +23.8, 68.5
- C=CC(C)/C=N/C → C#C.C/C=C/NC: +43.5, 68.7
- C#CC(C)(O)CN → C#C.CC(=O)CN: +14.8, 81.0
- C=CO[C@@H](C)[C@H](O)SC → C#C.CS[C@@H](O)[C@H](C)O: +30.3, 82.8
- C#C/C(C)=C(\C)BNC → C#C.C=C=C(C)BNC: +40.1, 113.4